Computed barriers and reaction energies (gas phase, electronic energies; reactants and products apart)

CC1(C)COC=C1C([OH:1])=[S:2] → CC1(C)COC=C1C(=[O:1])[SH:2] ([1,3] hydrogen shift): broken O1–H3; formed S2–H3; ΔE = -0.7 ± 0.7 kcal/mol, barrier 28.1 ± 0.7 kcal/mol

CC1(C)CO[CH:1]=[C:2]1C([OH:3])=[S:4] → CC1(C)CO[C@@H:1]2[C@H:2]1C(=[O:3])[S:4]2 (rearrangement): broken O3–H5; formed C1–S4, C2–H5; ΔE = -5.5 ± 0.7 kcal/mol, barrier 59.7 ± 0.7 kcal/mol

CC1(C)COC=[C:1]1[C:2](=S)[OH:3] → CC1(C)COC=[CH:1]1.S=[C:2]=[O:3] (fragmentation): broken C1–C2, O3–H4; formed C1–H4; ΔE = -0.7 ± 0.7 kcal/mol, barrier 59.7 ± 0.7 kcal/mol

C[C:2]1([CH3:1])C(C(O)=S)=C[O:4][CH2:3]1 → C/[C:2](=C(/C=[O:4])C(O)=S)[CH2:3][CH3:1] (rearrangement): broken C1–C2, C3–O4; formed C1–C3; ΔE = +7.3 ± 0.7 kcal/mol, barrier 62.1 ± 0.7 kcal/mol

CC1(C)C(C(O)=S)=[CH:3][O:2][CH2:1]1 → CC(C)(C(C(O)=S)=[CH2:3])[CH:1]=[O:2] (rearrangement): broken C1–H4, O2–C3; formed C3–H4; ΔE = +10.2 ± 0.7 kcal/mol, barrier 109.0 ± 2.1 kcal/mol

O=C(C=S)C[SH:1].SC[C:3](Cl)=[NH:2] → O=C(C=S)C[S:1][C:3](Cl)(CS)[NH2:2] (addition): broken S1–H4; formed S1–C3, H4–N2; ΔE = -16.2 ± 0.8 kcal/mol, barrier 35.2 ± 0.8 kcal/mol

N=[C:2](CS)[Cl:3].O=C(C=S)C[SH:1] → N=[C:2](CS)[S:1]CC(=O)C=S.[ClH:3] (exchange): broken S1–H4, C2–Cl3; formed S1–C2, H4–Cl3; ΔE = -8.1 ± 0.8 kcal/mol, barrier 36.4 ± 0.8 kcal/mol

O=C(C=S)C[SH:1].SC[C:3](Cl)=[NH:2] → O=C(C=S)C[S:1][NH:2][CH:3](Cl)CS (addition): broken S1–H4; formed S1–N2, H4–C3; ΔE = -8.9 ± 0.8 kcal/mol, barrier 80.2 ± 0.8 kcal/mol

C[C@@:1]([C@@H](O)C#N)([OH:2])[SH:3] → C[C:1](C(O)C#N)=[S:3].[OH2:2] (loss of water): broken C1–O2, S3–H4; formed O2–H4; ΔE = +12.3 ± 0.6 kcal/mol, barrier 42.4 ± 0.6 kcal/mol

C[C@@:1](O)([SH:2])[C@@H:3](O)C#[N:4] → C[C:1](O)=[S:2].O[CH:3]=C=[NH:4] (fragmentation): broken C1–C3, S2–H5; formed N4–H5; ΔE = +39.4 ± 0.6 kcal/mol, barrier 48.0 ± 0.6 kcal/mol

C[C@@:1]([C@@H](O)C#N)([OH:2])[SH:3] → C[C:1](C(O)C#N)=[O:2].[SH2:3] (loss of hydrogen sulfide): broken C1–S3, O2–H4; formed S3–H4; ΔE = +9.2 ± 0.6 kcal/mol, barrier 48.5 ± 0.6 kcal/mol

C[C@](O)([C@@H](O)[C:2]#[N:3])[SH:1] → C[C@]1(O)[C@@H](O)[C:2](=[NH:3])[S:1]1 (rearrangement): broken S1–H4; formed S1–C2, N3–H4; ΔE = +2.6 ± 0.6 kcal/mol, barrier 56.2 ± 0.6 kcal/mol

C[C@@](O)(S)[C@@H:1]([OH:2])[C:3]#[N:4] → CC(O)(S)[CH:1]=[O:2].[C-:3]#[NH+:4] (fragmentation): broken C1–C3, O2–H5; formed N4–H5; ΔE = +30.6 ± 0.6 kcal/mol, barrier 63.6 ± 0.6 kcal/mol

C[C@@:1](O)([SH:2])[C@@H:3](O)C#N → C[C:1](O)=[S:2].N#C[CH2:3]O (fragmentation): broken C1–C3, S2–H4; formed C3–H4; ΔE = +10.3 ± 0.6 kcal/mol, barrier 91.8 ± 0.6 kcal/mol

CN[C:1](C)(C=[NH:2])[C:3](O)(CBr)[OH:4] → CN/[C:1](C)=C/[NH2:2].O[C:3](CBr)=[O:4] (fragmentation): broken C1–C3, O4–H5; formed N2–H5; ΔE = +4.9 ± 0.8 kcal/mol, barrier 31.6 ± 0.8 kcal/mol

CNC(C)(C=N)[C:1](CBr)([OH:2])[OH:3] → CNC(C)(C=N)[C:1](CBr)=[O:2].[OH2:3] (loss of water): broken C1–O3, O2–H4; formed O3–H4; ΔE = +11.9 ± 0.8 kcal/mol, barrier 48.1 ± 0.8 kcal/mol

CC(N[CH3:1])(C(O)(O)CBr)[CH:2]=[NH:3] → CC1(C(O)(O)CBr)N[CH2:1][NH:3][CH2:2]1 (rearrangement): broken C1–H4; formed C1–N3, C2–H4; ΔE = -11.2 ± 0.8 kcal/mol, barrier 70.1 ± 0.8 kcal/mol

C[NH:1][C:2](C=N)(C(O)(O)CBr)[CH3:3] → C[NH2:1].N=C[C:2](C(O)(O)CBr)=[CH2:3] (loss of methylamine): broken N1–C2, C3–H4; formed N1–H4; ΔE = +17.1 ± 0.8 kcal/mol, barrier 75.2 ± 0.8 kcal/mol

CNC(C)(C=N)[C:1](O)([OH:2])[CH2:3]Br → Br[CH3:3].CNC(C)(C=N)[C:1](O)=[O:2] (loss of bromomethane): broken C1–C3, O2–H4; formed C3–H4; ΔE = +1.6 ± 0.8 kcal/mol, barrier 84.9 ± 0.8 kcal/mol